Isomers by computed energy, kcal/mol (electronic energies, gas phase; best shapes found; ±0.6 kcal/mol)

isomer,energy
CC1C=C(CO)CCN1,0.0
OCC1=CCCNCC1,6.8
C[C@@H]1C[C@]2(CCN1)CO2,7.9
C=C/C=C(/CO)CCN,14.8
CC1C=C(CO)[CH-]C[NH2+]1,51.8

isomer,energy
C=C1CC(C)(N)C(=O)O1,0.0
C=C1CC(C)=C(ON)O1,65.3
C=C1C[C@@]2(C)O[C@@]12ON,96.3

isomer,energy
CC(C)(C)C(F)CBr,0.0
CC(CF)C(C)(C)Br,0.2
CC(C)(C)C(Br)CF,2.2

isomer,energy
N=CC1=CC=C([SiH3])C1,0.0
N=C=C1CC=C([SiH3])C1,16.7
[SiH3]C1=CCC2(C=N2)C1,31.9

isomer,energy
CC(C)(C)CC(Br)C(N)=O,0.0
CC1(C)C[C@@H](Br)[C@@](N)(O)C1,6.7
CC(C)(C)CC(Br)C(=N)O,12.6

isomer,energy
C[C@@H]1NCO[C@@]1(O)[C@@H](C)O,0.0
C[C@H]1OCC[C@@]1(O)OCN,10.4
C=C[C@@](O)(OCN)[C@@H](C)O,20.9

isomer,energy
CCC(CC)C1(C)CS1,0.0
CCC(CC)=C(C)CS,1.6
C/C=C(\CC)C(C)CS,2.0

isomer,energy
C=C1CN=C1O/C=N/N,0.0
C=NC#CCN(N)C=O,2.6
C=C=C=NCN(N)C=O,4.0
C#C/C(=N\C)O/C=N/N,11.2
C=C=C(N=C)O/C=N/N,18.8

isomer,energy
COC(=N)/C=C(/C)CS,0.0
COC1=CC(C)(CS)N1,24.4
C=C(C)/C=C(\NS)OC,25.6

isomer,energy
CC([SiH3])C(=O)NN,0.0
C/C([SiH3])=C(/O)NN,21.8
CC([SiH3])C1(O)NN1,29.3